Computed barriers for different R in [R]CC#N with formonitrile oxide ([3+2] cycloaddition) (electronic energies, gas phase; relative to separate molecules; lowest routes found; machine-learned potential)

R = methylsulfinyl: C#[N+][O-].CS(=O)CC#N → CS(=O)Cc1ncno1

barrier, reaction energy (kJ/mol)
R = fluoro, 52 ± 2, -228 ± 2
R = difluoromethyl, 55 ± 3, -228 ± 3
R = amino, 56 ± 2, -226 ± 2
R = carboxy, 59 ± 3, -230 ± 3
R = 4-(trifluoromethyl)phenyl, 60 ± 5, -225 ± 5
R = 4-chlorophenyl, 60 ± 4, -225 ± 4
R = methylsulfinyl, 60 ± 3, -225 ± 3
R = hydroxymethyl, 60 ± 2, -231 ± 2
R = methoxymethyl, 61 ± 3, -223 ± 3
R = aminomethyl, 61 ± 2, -225 ± 2
R = vinyl, 63 ± 2, -221 ± 2
R = 2-furyl, 63 ± 3, -222 ± 3
R = ethynyl, 63 ± 2, -228 ± 2
R = 4-aminophenyl, 63 ± 4, -225 ± 4
R = carboxymethyl, 63 ± 3, -227 ± 3
R = H, 64 ± 2, -221 ± 2
R = cyclobutyl, 64 ± 3, -221 ± 3
R = isopropenyl, 64 ± 3, -222 ± 3
R = dimethylphosphino, 71 ± 3, -217 ± 3
R = 2-oxopropyl, 72 ± 3, -227 ± 3